Loss of hydrogen sulfide, calculated (electronic energies, gas phase; products apart; closed-shell steps only; from a machine-learned potential, ±0.5 kcal/mol)

(barrier, reaction energy; kcal/mol)
COC(F)(S)NSC | CO/C(F)=N/SC.S | 46 | 9
C[C@]1(S)CCC[C@]1(C)Cl | C=C1CCCC1(C)Cl.S | 64 | 21
CCOC(C)(S)S | C=C(S)OCC.S | 52 | 19
CCOC(C)(S)S | CCOC(C)=S.S | 41 | 2
C=NC(S)CS | C=NC(=C)S.S | 72 | 19
C[C@H](S)[C@](C)(Cl)CN | C=CC(C)(Cl)CN.S | 72 | 23